Computed activation energies (gas phase, electronic energies; closed-shell steps only)

From C=C(C#CO)C(C)CC
* CCC(C)C(C)=C=C=O, activation energy 60 ± 1 kcal/mol
* C=C(C=C=O)C(C)CC, activation energy 60 ± 1 kcal/mol
* C=C1/C(=C\O)CCC1C, activation energy 65 ± 2 kcal/mol
* C[C@@H]1[C@@H](C)C1(C)C#CO, activation energy 76 ± 2 kcal/mol
* C[C@@H]1CCC[C@@H]1C#CO, activation energy 104 ± 1 kcal/mol

* * *

From CCC(C)O/N=C\OC
* CCC(C)[O+](C)/N=C\[O-], activation energy 64 ± 1 kcal/mol
* CCC1CC=NO1.CO, activation energy 94 ± 1 kcal/mol

* * *

From N[C@@H]1C(O)=CN(N)[C@@H]1Cl
* N.NC1=C(O)C=NC1Cl, activation energy 56 ± 2 kcal/mol
* N[C@@H]1C(O)=[C-]N([NH3+])[C@@H]1Cl, activation energy 71 ± 1 kcal/mol